Calculated barriers (gas phase, electronic energies; relative to separate molecules; closed-shell steps only; machine-learned potential)

Reactant: CNNCC(C)OC
Product: C=CCNNC.CO
Barrier: 299 ± 2 kJ/mol

Reactant: CNNCC(C)OC
Product: C=N.COC(C)CN
Barrier: 305 ± 2 kJ/mol

Reactant: CNNCC(C)OC
Product: C/C=C/NNC.CO
Barrier: 308 ± 2 kJ/mol

Reactant: CNNCC(C)OC
Product: CN.COC(C)C=N
Barrier: 310 ± 2 kJ/mol

* * *

Reactant: O/C=C1/N=C2OCC2CS1
Product: C=CCS/C(=C\O)N=C=O
Barrier: 192 ± 3 kJ/mol

Reactant: O/C=C1/N=C2OCC2CS1
Product: OCC1=NC2=C(CO2)CS1
Barrier: 301 ± 3 kJ/mol

Reactant: O/C=C1/N=C2OCC2CS1
Product: C=S.OC=C=NC1=CCO1
Barrier: 329 ± 3 kJ/mol

Reactant: O/C=C1/N=C2OCC2CS1
Product: CC1CO/C1=N/C(=S)C=O
Barrier: 336 ± 3 kJ/mol

Reactant: O/C=C1/N=C2OCC2CS1
Product: OC[C@]12N=C3OC[C@@H]3[C@H]1S2
Barrier: 395 ± 9 kJ/mol

Reactant: O/C=C1/N=C2OCC2CS1
Product: O/C=C1/N=C=C(CO)CS1
Barrier: 403 ± 3 kJ/mol

* * *

Reactant: C=C1C=COC1(Cl)OC
Product: COc1occc1CCl
Barrier: 114 ± 3 kJ/mol

Reactant: C=C1C=COC1(Cl)OC
Product: C=C(/C=C\Cl)C(=O)OC
Barrier: 178 ± 3 kJ/mol

Reactant: C=C1C=COC1(Cl)OC
Product: COC1(Cl)C/C1=C/C=O
Barrier: 225 ± 3 kJ/mol

Reactant: C=C1C=COC1(Cl)OC
Product: ClC12OCC=C1CCO2
Barrier: 299 ± 9 kJ/mol

Reactant: C=C1C=COC1(Cl)OC
Product: C=C(C(=O)Cl)C(C)C=O
Barrier: 327 ± 3 kJ/mol

* * *

Reactant: CCN(C)C1(O)CCC1
Product: CCNC.O=C1CCC1
Barrier: 157 ± 3 kJ/mol

Reactant: CCN(C)C1(O)CCC1
Product: CCCC(=O)N(C)CC
Barrier: 228 ± 3 kJ/mol

Reactant: CCN(C)C1(O)CCC1
Product: C=C.C=C(O)N(C)CC
Barrier: 275 ± 9 kJ/mol

* * *

Reactant: C=C=CSC1(OCCl)CO1
Product: C=C(C=S)CC(=O)OCCl
Barrier: 145 ± 3 kJ/mol

Reactant: C=C=CSC1(OCCl)CO1
Product: C=C(C=S)OC(=C)OCCl
Barrier: 190 ± 3 kJ/mol

Reactant: C=C=CSC1(OCCl)CO1
Product: C=C=CSCC(=O)OCCl
Barrier: 198 ± 3 kJ/mol

Reactant: C=C=CSC1(OCCl)CO1
Product: C=C=CSC(C=O)OCCl
Barrier: 240 ± 9 kJ/mol

Reactant: C=C=CSC1(OCCl)CO1
Product: C#CCCOC(=S)OCCl
Barrier: 240 ± 3 kJ/mol

* * *

Reactant: N/C=C/C1NCCO1
Product: N/C=C/C=N/CCO
Barrier: 199 ± 3 kJ/mol

Reactant: N/C=C/C1NCCO1
Product: N=C/C=C/NCCO
Barrier: 264 ± 2 kJ/mol

Reactant: N/C=C/C1NCCO1
Product: C1=NCCO1.C=CN
Barrier: 363 ± 3 kJ/mol

Reactant: N/C=C/C1NCCO1
Product: C=CNC(O)/C=C/N
Barrier: 369 ± 2 kJ/mol

Reactant: N/C=C/C1NCCO1
Product: N=CCO/C=C/CN
Barrier: 387 ± 2 kJ/mol

* * *

Reactant: CC1=C=C(Cl)C(CCl)OC1
Product: C=O.CC#C/C(Cl)=C\CCl
Barrier: 137 ± 3 kJ/mol

Reactant: CC1=C=C(Cl)C(CCl)OC1
Product: C=C(C)C#CCl.O=CCCl
Barrier: 154 ± 3 kJ/mol

Reactant: CC1=C=C(Cl)C(CCl)OC1
Product: C=C1OCC(C)=C=C1Cl.Cl
Barrier: 269 ± 3 kJ/mol

Reactant: CC1=C=C(Cl)C(CCl)OC1
Product: CC1=COC(CCl)C#C1.Cl
Barrier: 274 ± 3 kJ/mol

* * *

Reactant: CS(=O)C1CO1.[CH2-][S+](C)C
Product: CS[O-].C[S+](C)CCC=O
Barrier: 45 ± 3 kJ/mol

Reactant: CS(=O)C1CO1.[CH2-][S+](C)C
Product: C/S([O-])=C1\CO1.C[S+](C)C
Barrier: 83 ± 3 kJ/mol

Reactant: CS(=O)C1CO1.[CH2-][S+](C)C
Product: C/S([O-])=C1/CO1.C[S+](C)C
Barrier: 93 ± 3 kJ/mol

* * *

Reactant: C1COC2(CCN2)N1
Product: NCCC1=NCCO1
Barrier: 179 ± 2 kJ/mol

Reactant: C1COC2(CCN2)N1
Product: OCC/N=C1/CCN1
Barrier: 198 ± 2 kJ/mol

Reactant: C1COC2(CCN2)N1
Product: CCNC1=NCCO1
Barrier: 227 ± 2 kJ/mol

Reactant: C1COC2(CCN2)N1
Product: C=C1NCCO1.C=N
Barrier: 261 ± 9 kJ/mol

* * *

Reactant: C/C(=C\[C@]1(C)S[C@]1(C)Cl)SN
Product: CC(=C=C(C)C(C)(S)Cl)SN
Barrier: 166 ± 3 kJ/mol

Reactant: C/C(=C\[C@]1(C)S[C@]1(C)Cl)SN
Product: C=C(/C=C(\C)C(C)(S)Cl)SN
Barrier: 195 ± 3 kJ/mol

Reactant: C/C(=C\[C@]1(C)S[C@]1(C)Cl)SN
Product: C=C(/C=C(\C)SN)C(C)(S)Cl
Barrier: 226 ± 9 kJ/mol

Reactant: C/C(=C\[C@]1(C)S[C@]1(C)Cl)SN
Product: C=C(Cl)C(C)(S)/C=C(\C)SN
Barrier: 254 ± 3 kJ/mol

Reactant: C/C(=C\[C@]1(C)S[C@]1(C)Cl)SN
Product: CC(C[C@]1(C)S[C@]1(C)Cl)=S=N
Barrier: 319 ± 3 kJ/mol

* * *

Reactant: C/C=C/CN(C)C
Product: C=CCC.C=NC
Barrier: 247 ± 2 kJ/mol

Reactant: C/C=C/CN(C)C
Product: [CH2-][NH+](C)C/C=C/C
Barrier: 336 ± 2 kJ/mol

Reactant: C/C=C/CN(C)C
Product: CC1CCN(C)C1
Barrier: 409 ± 2 kJ/mol

* * *

Reactant: C=C=CC#CS.CC(Br)C1=NC1
Product: C=C=CC(=C=S)[C@]1([C@@H](C)Br)CN1
Barrier: 10 ± 4 kJ/mol

Reactant: C=C=CC#CS.CC(Br)C1=NC1
Product: C=C1C=C=C(S)N2C[C@]12[C@H](C)Br
Barrier: 86 ± 4 kJ/mol

Reactant: C=C=CC#CS.CC(Br)C1=NC1
Product: C=C1C=C=C(S)N=C(C(C)Br)C1
Barrier: 183 ± 9 kJ/mol